Computed reactions, easiest found (gas phase, electronic energies; relative to separate molecules; products apart, ions in contact; closed-shell steps only)

Start: FOC(=S)N1NO1.NCC(=O)C=S

| product | barrier (kJ/mol) | reaction energy (kJ/mol) |
|---|---|---|
| F.N1ON1C1OS1.N=CC(=O)C=S | 67 ± 4 | -172 ± 4 |

Start: CC(N)OCCF

| product | barrier (kJ/mol) | reaction energy (kJ/mol) |
|---|---|---|
| CC=N.OCCF | 221 ± 2 | 64 ± 2 |
| C=CN.OCCF | 242 ± 2 | 76 ± 2 |
| C=COC(C)N.F | 273 ± 2 | 31 ± 2 |
| C=COCCF.N | 321 ± 2 | 81 ± 2 |
| C.N=COCCF | 374 ± 2 | 38 ± 2 |

Start: CC(=O)NP(C)C.[CH2-][S+](C)C

| product | barrier (kJ/mol) | reaction energy (kJ/mol) |
|---|---|---|
| C/C([O-])=N/P(C)C.C[S+](C)C | 28 ± 3 | -5 ± 3 |
| [CH2-][S+](C)CC(C)(O)NP(C)C | 273 ± 3 | -7 ± 3 |

Start: [BH3-][NH+]1CC1OC(C)=O

| product | barrier (kJ/mol) | reaction energy (kJ/mol) |
|---|---|---|
| [BH3-]/[NH+]=C/COC(C)=O | 180 ± 2 | -71 ± 2 |
| BNCCOC(C)=O | 199 ± 2 | -202 ± 2 |
| BNC(C)OC(C)=O | 216 ± 9 | -226 ± 2 |
| [BH3-][NH+](C=O)CC(C)=O | 284 ± 2 | -57 ± 2 |
| CC(=O)O.[BH3-][NH+]1C=C1 | 286 ± 2 | 214 ± 2 |
| [BH3-][NH+]1CC1OC(=C)O | 319 ± 2 | 108 ± 2 |

Start: CC1(C(S)S)CNOCN1

| product | barrier (kJ/mol) | reaction energy (kJ/mol) |
|---|---|---|
| CC1(C=S)CNOCN1.S | 221 ± 3 | 68 ± 3 |
| C=[NH+]C(C)(CN[O-])C(S)S | 223 ± 9 | 200 ± 9 |
| CC(CN)(NC=O)C(S)S | 262 ± 9 | -196 ± 3 |
| C=NC(C)(CNO)C(S)S | 279 ± 3 | 56 ± 3 |
| C[C@]1(C(S)S)NCO[C@H]1N | 339 ± 3 | -156 ± 3 |

Start: CCCC(=S)C(=C=O)N=C=S

| product | barrier (kJ/mol) | reaction energy (kJ/mol) |
|---|---|---|
| C[C@H]1CC(=S)[C@@]1(C=O)N=C=S | 191 ± 9 | 17 ± 3 |
| C=C.C=C(S)C(=C=O)N=C=S | 227 ± 3 | 147 ± 3 |
| [O-]C1CCCC(=S)/C1=N\C#[S+] | 236 ± 3 | 170 ± 9 |
| CCC1C(=O)C(N=C=S)=C1S | 278 ± 3 | -21 ± 3 |
| CCC=C=S.OC#CN=C=S | 324 ± 3 | 280 ± 3 |

Start: CC12CC(C#N)=C(NO1)N2

| product | barrier (kJ/mol) | reaction energy (kJ/mol) |
|---|---|---|
| C=C(C#N)C(=N)NC(C)=O | 19 ± 3 | -445 ± 3 |

Start: FC(F)(F)OC1CO1.[CH2-][S+](C)C

| product | barrier (kJ/mol) | reaction energy (kJ/mol) |
|---|---|---|
| C[S+](C)CCC=O.[O-]C(F)(F)F | 40 ± 4 | -240 ± 4 |
| C[S+](C)CCC([O-])OC(F)(F)F | 137 ± 4 | -215 ± 4 |

Start: NC(=C=C=O)/N=C/S

| product | barrier (kJ/mol) | reaction energy (kJ/mol) |
|---|---|---|
| NC1=NC(S)C1=C=O | 111 ± 2 | 26 ± 2 |
| NC(=C=C=O)NC=S | 121 ± 2 | -32 ± 2 |
| N=C(C=C=O)/N=C/S | 184 ± 3 | -33 ± 2 |
| N=C(C#C[O-])/[NH+]=C/S | 192 ± 2 | 114 ± 2 |
| N#CS.NC#CC=O | 237 ± 2 | 123 ± 2 |

Start: CC1=C(Cl)NC1NC=S

| product | barrier (kJ/mol) | reaction energy (kJ/mol) |
|---|---|---|
| C/C(=C\NC=S)C(=N)Cl | 83 ± 3 | -96 ± 3 |
| CC1=C(Cl)NC1/N=C/S | 172 ± 3 | 43 ± 3 |
| CC1=C(Cl)[NH2+]C1/N=C\[S-] | 178 ± 3 | 88 ± 3 |
| C[C@]12C(Cl)=N[C@H]1N[C@H]2S | 189 ± 3 | 50 ± 3 |
| CC(/C=N/C=S)=C(/N)Cl | 218 ± 3 | -59 ± 3 |
| C=C1[C@H]2N[C@@H](S)[C@]1(Cl)N2 | 258 ± 3 | 76 ± 3 |
| CC1=C(Cl)N=C1.N=CS | 273 ± 3 | 262 ± 3 |

Start: CC(C)C1=CCOCN1

| product | barrier (kJ/mol) | reaction energy (kJ/mol) |
|---|---|---|
| C=CC(=N)C(C)C.C=O | 167 ± 3 | 106 ± 3 |
| C=N/C(=C\CO)C(C)C | 267 ± 3 | 61 ± 3 |
| [CH]N/C(=C\CO)C(C)C | 274 ± 3 | 201 ± 3 |
| CC(C)C#CCOCN | 468 ± 3 | 133 ± 3 |

Start: CC1(O)OCCC=C1NO

| product | barrier (kJ/mol) | reaction energy (kJ/mol) |
|---|---|---|
| CC(=O)/C(=C\CCO)NO | 185 ± 3 | 43 ± 3 |
| C[C@]1(O)OCC[C@@H](O)C1=N | 207 ± 9 | -162 ± 3 |
| CC1(O)OCCC/C1=N/O | 258 ± 3 | -37 ± 3 |
| C=C(O)/C(=C\CCO)NO | 298 ± 3 | 83 ± 3 |
| C.O=C1OCCC=C1NO | 341 ± 3 | -4 ± 3 |